[1,5] hydrogen shift: 6 computed examples (gas phase, electronic energies; closed-shell steps only; machine-learned potential)

(reaction energy; kcal/mol)
- NO/C(N=S)=C1/CC1O → NO/C(=N/S)C1=CC1O: -10 ± 2
- CC#CC1=C(O)B(C)CC1C → CC=C=C1C(=O)B(C)CC1C: +10 ± 1
- CCC#CC(=O)CCCC → CC=C=C=C(O)CCCC: +16 ± 1
- CCSC=C=C=C(C)F → C=C(F)C#CCSCC: -3 ± 1
- C=CC1=C(C(F)Br)C(=S)C1 → C=CC1=CC(S)=C1C(F)Br: +37 ± 1
- CS/C(C)=C1/C2=CC21 → CSC(C)C1=C2C=C21: +23 ± 1